Easiest calculated reactions found for COCC=C=O, by partner (gas phase, electronic energies; relative to separate molecules; closed-shell steps only; ±0.6 kcal/mol)

formaldehyde oxide: COC/C=C1\OCOO1, barrier -4 kcal/mol, ΔE -53 kcal/mol
nitrone: COC/C=C1\OCN(C)O1, barrier 6 kcal/mol, ΔE -21 kcal/mol
methanethiol: COC/C=C(\O)SC, barrier 30 kcal/mol, ΔE -19 kcal/mol
hydrogen fluoride: COCCC(=O)F, barrier 31 kcal/mol, ΔE -32 kcal/mol
aniline: COCCC(=O)Nc1ccccc1, barrier 39 kcal/mol, ΔE -41 kcal/mol
hydrogen cyanide: CO/C=C\C(=O)C=N, barrier 40 kcal/mol, ΔE -16 kcal/mol
N,N-dimethylvinylamine: CO/C=C\C(=O)C(C)N(C)C, barrier 45 kcal/mol, ΔE -27 kcal/mol
trimethylphosphine: COCCC(=O)CP(C)C, barrier 62 kcal/mol, ΔE -29 kcal/mol